Lowest calculated barriers found (gas phase, electronic energies; products apart; machine-learned potential, ±2 kJ/mol)

{
  "reactant": "C=C=C(C)C(N)O",
  "reactions_kj_mol": [
    {
      "product": "CC#CC.NC=O",
      "barrier": 169,
      "reaction_energy": -10
    },
    {
      "product": "C=C=C(C)C=O.N",
      "barrier": 174,
      "reaction_energy": 25,
      "type": "loss of ammonia"
    },
    {
      "product": "CC#CC.N=CO",
      "barrier": 213,
      "reaction_energy": 35
    },
    {
      "product": "C=C=C(C)C=N.O",
      "barrier": 216,
      "reaction_energy": 38,
      "type": "loss of water"
    }
  ]
}